Calculated barriers (gas phase, no zero-point energy; relative to separate molecules; closed-shell steps only)

reaction, barrier (eV)
C=CCOC=N.CCC1=C(C=O)OO1 >> C=CCO[C@H]1N[C@@]2(CC)OOC2=CO1  1.12 ± 0.04
C[C@H]1[C@@H]2OCC(=S)[C@H]12 >> CCC1=CC(=S)CO1  2.09 ± 0.09
C[C@H]1[C@@H]2OCC(=S)[C@H]12 >> C[C@H]1[C@@H]2O[C@H]3S[C@H]3[C@H]12  2.12 ± 0.02
C[C@H]1[C@@H]2OCC(=S)[C@H]12 >> C=CC1C=C(S)CO1  2.39 ± 0.02
C[C@H]1[C@@H]2OCC(=S)[C@H]12 >> CCC1=COCC1=S  3.07 ± 0.09
C[C@H]1[C@@H]2OCC(=S)[C@H]12 >> C[C@@H]1C2=C(S)CO[C@H]21  3.09 ± 0.02
C[C@H]1[C@@H]2OCC(=S)[C@H]12 >> CC1=CC1C(=S)CO  3.47 ± 0.02
C[C@H]1NOC[C@@H]1[C@H](C)F >> C=C[C@H]1CON[C@@H]1C.F  2.54 ± 0.03
C[C@H]1NOC[C@@H]1[C@H](C)F >> C=C([C@@H](C)NO)[C@H](C)F  3.62 ± 0.03
C/C(=C1\C[C@H]1CF)[C@H](C)N >> C=C(/C(C)=C\CF)C(C)N  2.64 ± 0.09
C/C(=C1\C[C@H]1CF)[C@H](C)N >> C[C@@H]1N[C@]1(C)[C@@H]1C[C@H]1CF  2.98 ± 0.03
C/C(=C1\C[C@H]1CF)[C@H](C)N >> C/C(=C/C=C/CF)C(C)N  3.48 ± 0.03
C/C(=C1\C[C@H]1CF)[C@H](C)N >> C/C=C(/C)C1=CC1CF.N  3.82 ± 0.03
C=C1O[C@]2(C)C=CC[C@@]1(S)C2 >> CC1=C[C@@H]2CC(=O)[C@](S)(C1)C2  1.60 ± 0.04
C=C1O[C@]2(C)C=CC[C@@]1(S)C2 >> C=C1OC(C)(/C=C\C)CC1=S  3.52 ± 0.03
C=C1O[C@]2(C)C=CC[C@@]1(S)C2 >> C#C[C@@]1(S)CC=C[C@@](C)(O)C1  3.85 ± 0.03
C=C1O[C@]2(C)C=CC[C@@]1(S)C2 >> C=C1OC2(C)C=CC=C1C2.S  3.89 ± 0.03
C/C(O)=C(\C)C1=NC1C >> CCN=C=C(C)C(C)=O  1.48 ± 0.03
C/C(O)=C(\C)C1=NC1C >> C/C=N\[C]/C(C)=C(/C)O  2.74 ± 0.09
C/C(O)=C(\C)C1=NC1C >> C=C=C(C)C1=NC1C.O  3.74 ± 0.03
O=C1CC(O)CN1 >> OC1=NCC(O)C1  2.25 ± 0.02
O=C1CC(O)CN1 >> C=C(O)NCC=O  2.72 ± 0.02
O=C1CC(O)CN1 >> O.O=C1C=CCN1  2.82 ± 0.02
O=C1CC(O)CN1 >> O.O=C1CC=CN1  3.19 ± 0.02
O=C1CC(O)CN1 >> OC1=CC(O)CN1  3.35 ± 0.02
O=C1CC(O)CN1 >> NCC(O)C=C=O  3.47 ± 0.02
O=C1CC(O)CN1 >> CC(=O)NCC=O  3.83 ± 0.02
O=C1CC(O)CN1 >> N=CC(O)CC=O  4.12 ± 0.02
O=C1CC(O)CN1 >> CC(O)CN=C=O  4.43 ± 0.02
O=C1CC(O)CN1 >> C=NC(=O)C[CH-][OH2+]  4.79 ± 0.02
CB1CC1C=O.N/N=C1/CO1 >> CB1C[C@H]1[C@H](O)[C@]1(N=N)CO1  1.23 ± 0.03
CCNSC#CC(C)(N)O >> CC(N)(O)C=C=S.CC=N  1.42 ± 0.03
CCNSC#CC(C)(N)O >> CCNSC#CC(C)=N.O  2.31 ± 0.03
CCNSC#CC(C)(N)O >> C[C@](N)(O)[C@@H]1[C]SNCC1  2.71 ± 0.03
CCNSC#CC(C)(N)O >> C#CSNCC.CC(=N)O  2.78 ± 0.03
CC1(Br)OPCSC1=O >> Br.C=C1OPCSC1=O  1.97 ± 0.03
CC1(Br)OPCSC1=O >> CC1(Br)O[P-]C[S+]=C1O  2.28 ± 0.03
CC1(Br)OPCSC1=O >> CC1=C(O)SCP=[O+]1.[Br-]  2.28 ± 0.03
CC1(Br)OPCSC1=O >> CC(Br)(C=O)OP1CS1  2.73 ± 0.03
CC1(Br)OPCSC1=O >> C=[PH]1OC(C)(Br)C(=O)S1  2.86 ± 0.03
CC1(Br)OPCSC1=O >> C=POC(C)(Br)C(=O)S  2.89 ± 0.03
CC1(Br)OPCSC1=O >> O=C1SCPOC1CBr  3.26 ± 0.03
BC(=O)C(O)P >> [O+]#C[BH2-]C(O)P  0.58 ± 0.02
BC(=O)C(O)P >> O[C@H](P)[C@H]1BO1  1.84 ± 0.02
C=C(OC(C)C)C(N)=O >> C=CC.CC(=O)C(N)=O  1.99 ± 0.03
C=C(OC(C)C)C(N)=O >> C#CC(N)=O.CC(C)O  3.62 ± 0.03
C=C(OC(C)C)C(N)=O >> C=C=C(N)O.CC(C)=O  3.84 ± 0.03